Calculated reactions and barriers (gas phase, no zero-point energy; products apart; closed-shell steps only)

reactant: Cc1ccc(/C=C\C(=O)C[CH:1]2[CH2:2][CH2:3]2)cc1
product: Cc1ccc(/C=C\C(=O)C[C:1]([CH3:2])=[CH2:3])cc1
bonds: broken C1-H4, C2-C3; formed C2-H4
barrier: 73.1 ± 2.1 kcal/mol
reaction energy: -9.0 ± 0.6 kcal/mol

reactant: CC(=O)/[CH:1]=C/[CH2:2][CH2:3][OH:4]
product: CC(=O)[CH2:1]C=[CH2:2].[CH2:3]=[O:4]
bonds: broken C2-C3, O4-H5; formed C1-H5
barrier: 45.6 ± 0.3 kcal/mol
reaction energy: 22.9 ± 0.3 kcal/mol

reactant: CC(/C=[CH:1]/C[CH2:3]O)=[O:2]
product: C/C(=C/[C@@H:1]1C[C@@H:3]1O)[OH:2]
bonds: broken C3-H4; formed C1-C3, O2-H4
barrier: 58.9 ± 0.3 kcal/mol
reaction energy: 17.1 ± 0.3 kcal/mol

reactant: CC(=O)/[CH:2]=[CH:1]/CC[OH:3]
product: CC(=O)[CH2:2][CH:1]1CC[O:3]1
bonds: broken O3-H4; formed C1-O3, C2-H4
barrier: 64.9 ± 0.3 kcal/mol
reaction energy: 9.9 ± 0.3 kcal/mol

reactant: OCC/C=C/C(=[O:1])[CH3:2]
product: OCC/C=C/C([OH:1])=[CH2:2]
bonds: broken C2-H3; formed O1-H3
barrier: 67.5 ± 0.3 kcal/mol
reaction energy: 9.5 ± 0.3 kcal/mol

reactant: CC(/[CH:1]=C/CCO)=[O:2]
product: CC(=[C:1]=CCCO)[OH:2]
bonds: broken C1-H3; formed O2-H3
barrier: 70.8 ± 0.3 kcal/mol
reaction energy: 27.2 ± 0.3 kcal/mol

reactant: CC(=O)/C=C/[CH2:1][CH2:2][OH:3]
product: CC(=O)/C=C/[CH3:1].[CH2:2]=[O:3]
bonds: broken C1-C2, O3-H4; formed C1-H4
barrier: 92.9 ± 0.3 kcal/mol
reaction energy: 18.1 ± 0.3 kcal/mol